Calculated barriers (gas phase, electronic energies; ±0.5 kcal/mol)

product, barrier (kcal/mol)

Reactions of C/C=C(C)/C(C)=C\C=C=O
CC1=C(C)C(C)C(=O)C=C1	9.6  (ring closure (ring of 6))
CC1=C(C)C(C)C=CC1=O	66.5